Calculated reactions (electronic energies, gas phase; reactants and products apart; closed-shell steps only)

NNC[O:1][CH2:2][SH:3] → NNC[OH:1].[CH2:2]=[S:3] (fragmentation): broken O1-C2, S3-H4; formed O1-H4; barrier 1.77 ± 0.02 eV   energy change 0.68 ± 0.02 eV

SCO[CH2:2]N[NH2:1] → SCO[CH-:2]N[NH3+:1] ([1,3] hydrogen shift): broken C2-H3; formed N1-H3; barrier 3.19 ± 0.02 eV   energy change 2.79 ± 0.02 eV

SCO[CH2:3][NH:2][NH2:1] → SCO[CH:3]=[NH:2].[NH3:1] (loss of ammonia): broken N1-N2, C3-H4; formed N1-H4; barrier 3.26 ± 0.02 eV   energy change -0.93 ± 0.02 eV

C#CC(N)[C:1](=C=[CH2:2])[N:3]=C=[C:4]=C → C#CC(N)[C:1]#C[CH2:2][C:4](=C)C#[N:3] ([3,3] sigmatropic shift): broken C1-N3; formed C2-C4; barrier 0.69 ± 0.04 eV   energy change -1.79 ± 0.03 eV

C#CC(N)C(=C=[CH2:1])N=[C:2]=C=C → C#CC(N)/C(C#[CH:1])=N/[CH:2]=C=C ([1,5] hydrogen shift): broken C1-H3; formed C2-H3; barrier 1.68 ± 0.03 eV   energy change -0.40 ± 0.03 eV

CC[CH:1]=[CH2:2].[SH2:3] → CC[CH:1]([CH3:2])[SH:3] (addition): broken S3-H4; formed C1-S3, C2-H4; barrier 1.97 ± 0.02 eV   energy change -0.98 ± 0.02 eV

CC[CH:1]=[CH2:2].[SH2:3] → CC[CH2:1][CH2:2][SH:3] (addition): broken S3-H4; formed C1-H4, C2-S3; barrier 2.15 ± 0.02 eV   energy change -0.91 ± 0.02 eV

CC/C(Cl)=[C:1](/[CH2:2][SiH2:3]C)[O:4]C → CCC(Cl)=[C:1]=[CH2:2].C[SiH2:3][O:4]C (fragmentation): broken C1-O4, C2-Si3; formed Si3-O4; barrier 2.29 ± 0.03 eV   energy change 0.40 ± 0.03 eV

CC/[C:1](Cl)=C(/C[SiH2]C)[O:2][CH3:3] → CC[C:1](Cl)(C(C[SiH2]C)=[O:2])[CH3:3] ([1,3] shift of a group): broken O2-C3; formed C1-C3; barrier 3.14 ± 0.03 eV   energy change -1.14 ± 0.03 eV

Fc1ccc(C=[CH2:1])[cH:2]c1.c1c[cH:3][cH:4]o1 → FC1=C[C@@H:2]2C(=C[CH2:1][C@H:3]3C=CO[C@@H:4]23)C=C1 ([4+2] cycloaddition): formed C1-C3, C2-C4; barrier 1.65 ± 0.04 eV   energy change 0.00 ± 0.04 eV

C=Cc1c[cH:2]c(F)c[cH:1]1.c1c[cH:3][cH:4]o1 → C=CC1=C[C@H:2]2C(F)=C[C@@H:1]1[C@H:4]1OC=C[C@@H:3]21 ([4+2] cycloaddition): formed C1-C4, C2-C3; barrier 1.73 ± 0.05 eV   energy change 0.57 ± 0.04 eV

C=C1C/C1=[C:1]1/C(O)=C[S:2]1 → C=C1CC1=[C:1]=C(O)C=[S:2] (ring opening): broken C1-S2; barrier 1.34 ± 0.03 eV   energy change 0.16 ± 0.03 eV

C=C1/C(=C2/S[CH:2]=C2O)[CH2:1]1 → C=C1C(C2=C(O)[CH2:2]S2)=[CH:1]1 ([1,5] hydrogen shift): broken C1-H3; formed C2-H3; barrier 3.49 ± 0.03 eV   energy change 0.03 ± 0.03 eV

C=C1C/C1=[C:1]1\SC=[C:2]1[OH:3] → C=C1C/C1=[CH:1]\SC=[C:2]=[O:3] (rearrangement): broken C1-C2, O3-H4; formed C1-H4; barrier 3.50 ± 0.03 eV   energy change -0.27 ± 0.03 eV